Calculated reactions, lowest barriers found (electronic energies, gas phase; relative to separate molecules; machine-learned potential)

C=C(S)COC.CCC1=C[SiH2]1
  CCC1(CC(=S)COC)C[SiH2]1   Ea = 22 ± 1 kcal/mol, energy change -28 ± 1 kcal/mol  (addition)
  C/C=C1/[SiH2][C@H]1[C@](C)(S)COC   Ea = 40 ± 1 kcal/mol, energy change -21 ± 1 kcal/mol  (addition)
  C=C(COC)SC1(CC)C[SiH2]1   Ea = 48 ± 2 kcal/mol, energy change -23 ± 1 kcal/mol  (addition)

---

S[SiH2]/N=C1/CC=N1
  C=CN=C=N[SiH2]S   Ea = 29 ± 1 kcal/mol, energy change -17 ± 1 kcal/mol  (ring opening)
  S=[SiH]/N=C1/CCN1   Ea = 64 ± 1 kcal/mol, energy change -22 ± 1 kcal/mol

---

CC(=O)OP.CC1(O)CCS1
  C[C@](O)(OP)O[C@@]1(C)CCS1   Ea = 40 ± 1 kcal/mol, energy change +5 ± 1 kcal/mol  (addition)
  CC(=O)SC(C)(O)CCOP   Ea = 73 ± 1 kcal/mol, energy change -8 ± 1 kcal/mol